Addition, calculated reaction energy (gas phase, electronic energies; relative to separate molecules; ±4 kJ/mol)

(reaction energy; kJ/mol)
CNCC(=O)O.O=C(C=S)CO | CNCC(=O)OC(O)(C=S)CO | -30
CC(F)C1C=C1.CC1=C(C=N)NO1 | C[C@@H](F)[C@@H]1C[C@H]1[C@]1(C)ON=C1C=N | -273
C[C@@H]1C=N[C@H]1Cl.NN/C=C1/CN1 | C[C@@H]1[C@H]([C@@H](NN)C2=NC2)N[C@H]1Cl | -115
C/C=C\P.OC1=C([SiH3])C1 | C[C@@H](C=P)[C@]1([SiH3])C[C@H]1O | -173
C1=CN=CC1.C=C(S)C(O)O | OC(O)=C(S)CC1CCC=N1 | -123
CNCC(=O)O.O=C(C=S)CO | CNCC(=O)OC(S)C(=O)CO | -51